Easiest reactions found, calculated (electronic energies, gas phase; relative to separate molecules; products apart, ions in contact; closed-shell steps only)

product, reaction energy, barrier (eV)

Reactions of C=C(C)C1(C(=C)NC)[BH2-][OH+]1
BC(=O)C(=C)C.C=CNC	1.13 ± 0.03	3.04 ± 0.03
B/C(O)=C(\C)NC.C#CC	0.95 ± 0.03	3.42 ± 0.03


Reactions of CN1CSC1O.COn1oc(S)nc1=S
C/[N+](=C\O)CS.COn1oc(=S)nc1[S-]	-1.08 ± 0.05	0.79 ± 0.05
CON1OC(S)=N[C@@]12SCS[C@@H](O)N2C	-1.06 ± 0.05	2.35 ± 0.05


Reactions of NC1BN1
NC1=[NH+][BH2-]1	0.01 ± 0.01	1.88 ± 0.01  ([1,2] hydrogen shift)
[NH3+]C1[BH-]=N1	1.24 ± 0.01	2.03 ± 0.01  ([1,3] hydrogen shift)
[BH+]N[CH-]N	2.08 ± 0.09	2.15 ± 0.09  (ring opening)
B/N=C\N	-1.07 ± 0.01	3.68 ± 0.09


Reactions of C#CC(=N)C(C)=O
C#CC1=NC1(C)O	1.27 ± 0.02	2.47 ± 0.09
C=C=C=N.C=C=O	1.54 ± 0.02	3.04 ± 0.02  (loss of ketene)
C#CC=N.C=C=O	1.28 ± 0.02	3.68 ± 0.02  (loss of ketene)


Reactions of C=CCC(=O)C(=S)C=N
C=CCSC(=C=O)C=N	-0.04 ± 0.03	0.97 ± 0.03  ([3,3] sigmatropic shift)
N=CC1=C2CC(CS1)O2	1.58 ± 0.03	2.54 ± 0.03
C=C1CC(=O)/C(=C/N)S1	-1.28 ± 0.03	2.55 ± 0.03


Reactions of C1CC2(NCO2)NO1
C=O.N=C1CCON1	0.14 ± 0.03	1.22 ± 0.02  (retro-[2+2] cycloaddition)
C=N.O=C1CCON1	-0.26 ± 0.03	1.67 ± 0.02  (retro-[2+2] cycloaddition)